Easiest reactions found, calculated (gas phase, no zero-point energy; relative to separate molecules)

**C1NC2CN1O2.O=C=C1C2=CC12**
  O=C1C2=CC=C2OC2CN1CN2   ΔE = -119.8 ± 0.8 kcal/mol   barrier 22.8 ± 2.2 kcal/mol